Calculated barriers (gas phase, electronic energies; relative to separate molecules; from a machine-learned potential, ±0.8 kcal/mol)

Reactant: O=P(O)(O)O.[SiH3]c1ccc[nH]1
Product: O=P(O)(O)OC1CC=C([SiH3])N1
Barrier: 23.6 kcal/mol

Reactant: O=P(O)(O)O.[SiH3]c1ccc[nH]1
Product: O=P(O)(O)O[SiH3-]C1=[NH+]C=CC1
Barrier: 28.2 kcal/mol

Reactant: O=P(O)(O)O.[SiH3]c1ccc[nH]1
Product: OP(O)(O)(O)n1cccc1[SiH3]
Barrier: 31.4 kcal/mol

Reactant: O=P(O)(O)O.[SiH3]c1ccc[nH]1
Product: OP(O)(O)(O[SiH3])c1ccc[nH]1
Barrier: 33.0 kcal/mol

Reactant: O=P(O)(O)O.[SiH3]c1ccc[nH]1
Product: OP1(O)(O)OC2([SiH3])C=CC1N2
Barrier: 58.8 kcal/mol

Reactant: O=P(O)(O)O.[SiH3]c1ccc[nH]1
Product: OP1(O)(O)OC2C=CC1([SiH3])N2
Barrier: 62.8 kcal/mol